Easiest reactions found, calculated (gas phase, no zero-point energy; relative to the pair in contact; products in contact; closed-shell steps only; machine-learned potential)

C=[N+]([O-])[O-].COC(=O)OCCC#N

| product | barrier (eV) | reaction energy (eV) |
|---|---|---|
| C=[N+]([O-])OC.N#CCCOC(=O)[O-] | 2.77 ± 0.04 | -0.11 ± 0.04 |
| O=N[O-].[CH2-][O+](CCC#N)C(=O)OC | 3.64 ± 0.10 | +3.30 ± 0.04 |